Calculated relative energies of isomers, kcal/mol (gas phase, electronic energies; best shapes found; ±0.5 kcal/mol)

COCSC(=O)O < COCOC(O)=S < COC1(O)OCS1
0, 9, 22